Reactions found by calculation (gas phase, electronic energies; products apart)

NC[CH:2](C#[CH:4])[CH2:1]C=[CH2:3] → NC[CH:2]=C=[CH:4][CH2:3]C=[CH2:1] ([3,3] sigmatropic shift): broken C1-C2; formed C3-C4; barrier 34 ± 1 kcal/mol, ΔE 0 ± 1 kcal/mol

C=CC[CH:1](C#[CH:4])[CH2:2][NH2:3] → C=CC[CH:1]=C=[CH2:4].[CH2:2]=[NH:3] (fragmentation): broken C1-C2, N3-H5; formed C4-H5; barrier 51 ± 1 kcal/mol, ΔE 22 ± 1 kcal/mol

NC[CH:1](C#[CH:4])C[CH:2]=[CH2:3] → NC[C:1]1=C=[CH:4][CH:2]([CH3:3])C1 (rearrangement): broken C1-H5; formed C2-C4, C3-H5; barrier 76 ± 2 kcal/mol, ΔE 27 ± 2 kcal/mol